Lowest calculated barriers found (gas phase, no zero-point energy; reactants and products apart; closed-shell steps only)

# C=C=C.C=COC

| product | barrier (kcal/mol) | reaction energy (kcal/mol) |
|---|---|---|
| C#CCCCOC | 36.5 ± 0.3 | -20.8 ± 0.3 |
| C#CCC(C)OC | 39.2 ± 0.3 | -22.7 ± 0.3 |
| C=CCC(=C)OC | 68.5 ± 0.5 | -37.7 ± 0.3 |
| C=COCC(=C)C | 85.0 ± 0.3 | -38.5 ± 0.3 |

# C=C=Cc1ccc(F)cc1.P

| product | barrier (kcal/mol) | reaction energy (kcal/mol) |
|---|---|---|
| C=C/C=C1/C=CC(F)=CC1P | 29.8 ± 2.1 | -8.9 ± 0.8 |
| Fc1ccc(/C=C\CP)cc1 | 30.3 ± 2.1 | -35.0 ± 0.8 |
| C=C(P)Cc1ccc(F)cc1 | 40.2 ± 0.9 | -33.5 ± 0.8 |
| C=C=C[C@@]1(P)C=C[C@@H](F)C=C1 | 54.4 ± 0.9 | 14.3 ± 0.8 |
| C=C=C[C@@H]1C=C[C@@](F)(P)C=C1 | 55.8 ± 0.8 | 15.7 ± 0.8 |
| C/C(P)=C\c1ccc(F)cc1 | 60.6 ± 0.8 | -36.8 ± 0.8 |

# C=C(N)NO.C[C-]1[S+]2OC12O

| product | barrier (kcal/mol) | reaction energy (kcal/mol) |
|---|---|---|
| C/C(N)=[NH+]\[O-].C[C-]1[S+]2OC12O | 3.5 ± 0.8 | -0.7 ± 0.8 |
| CC1(CC#N)SOC1=O.N.O | 22.1 ± 0.8 | -73.4 ± 0.8 |
| C=C1SO[C@]1(O)[C@@](C)(N)NO | 30.9 ± 1.0 | -24.8 ± 0.8 |

# C=C=CO.C=P(C)(C)C

| product | barrier (kcal/mol) | reaction energy (kcal/mol) |
|---|---|---|
| C=C=COP(C)(C)(C)C | -7.0 ± 0.6 | -26.3 ± 0.6 |
| CP1(C)(C)CC(=CO)C1 | 12.6 ± 0.6 | -25.9 ± 0.6 |
| C=C1C(O)CP1(C)(C)C | 18.2 ± 0.6 | -23.6 ± 0.6 |

# C=C=CS.NN

| product | barrier (kcal/mol) | reaction energy (kcal/mol) |
|---|---|---|
| [CH2-]/C(=C/S)[NH2+]N | 18.8 ± 0.4 | 10.0 ± 0.4 |

# C=C=COC(F)(F)F.NO

| product | barrier (kcal/mol) | reaction energy (kcal/mol) |
|---|---|---|
| NOC/C=C\OC(F)(F)F | 45.5 ± 0.7 | -30.9 ± 0.7 |
| C=C(COC(F)(F)F)ON | 47.1 ± 0.7 | -35.7 ± 0.7 |
| C/C(=C\OC(F)(F)F)ON | 49.7 ± 0.7 | -36.1 ± 0.7 |